Calculated relative energies of isomers, kcal/mol (gas phase, electronic energies; best shapes found; ±0.5 kcal/mol)

CCC=C=CC(C)=O  0
C/C=C/C#CC(C)O  16
CCC=C=C=C(C)O  20
CC(O)C#CC1CC1  25

---

CC/C(=N\C)C(=O)CC#N  0
C/C=C1\C(=O)[C@H]2N[C@H]2N1C  21
[C-]#[N+]CC(=O)/C(CC)=N/C  23
[C-]#[N+]/C=C(O)/C(CC)=N/C  25
CC/C(=N\C)C(=O)C1C=N1  41
C=N/C(CC)=C(/O)C1C=N1  51

---

CS/C=C/CN[SiH3]  0
C/N=C/C([SiH3])SC  9
CS/C([SiH3])=C\CN  10
CS[C@H]([SiH3])[C@@H]1CN1  22
[CH2-]/[NH+]=C/C([SiH3])SC  44

---

N[C@]1(O)C[C@@]1(O)NO  0
NC(=O)C[C-](O)[NH2+]O  12
N[C@]1(O)C[C@@]1([O-])[NH2+]O  19